Computed reactant, transition state and product (gas phase, electronic energies; machine-learned potential, ±3 kJ/mol)

CC(=O)C(PN)C(Cl)=C=C=O → C/C(O)=C\C(Cl)=C=C=O.N=P

Start (Å)
C 0.240 1.790 0.745
C 0.175 1.120 -0.596
O 0.656 1.636 -1.589
C -0.434 -0.256 -0.748
P 1.014 -1.508 -0.680
N 2.104 -0.936 -1.822
C -1.418 -0.724 0.259
Cl -2.891 -1.339 -0.456
C -1.207 -0.771 1.573
C -1.840 -1.138 2.652
O -2.241 -1.401 3.708
H 0.638 1.117 1.503
H 0.856 2.679 0.655
H -0.764 2.065 1.067
H -0.832 -0.337 -1.756
H 1.573 -0.919 0.475
H 2.067 -1.420 -2.705
H 2.189 0.063 -1.957

Saddle point (Å), 136 kJ/mol above the start
C 0.338 1.789 0.768
C 0.291 0.970 -0.474
O 1.187 1.315 -1.373
C -0.585 -0.072 -0.740
P 1.255 -1.739 -0.681
N 2.123 -1.082 -1.844
C -1.530 -0.617 0.207
Cl -2.864 -1.434 -0.587
C -1.421 -0.596 1.540
C -2.063 -1.046 2.576
O -2.492 -1.377 3.605
H 1.163 1.449 1.395
H 0.545 2.818 0.475
H -0.579 1.723 1.341
H -0.732 -0.338 -1.776
H 1.715 -0.960 0.419
H 1.945 -1.561 -2.724
H 1.589 0.479 -1.799

Product (Å), 114 kJ/mol from the start
C 0.362 1.802 1.050
C 0.435 0.790 -0.037
O 1.458 0.996 -0.867
C -0.420 -0.257 -0.224
P 2.348 -2.473 -2.188
N 1.822 -1.074 -2.703
C -1.531 -0.558 0.619
Cl -2.402 -1.994 0.052
C -1.952 0.086 1.716
C -2.889 0.007 2.603
O -3.659 0.082 3.477
H 0.430 1.321 2.024
H 1.172 2.515 0.925
H -0.599 2.314 1.030
H -0.262 -0.902 -1.075
H 2.307 -2.188 -0.793
H 1.764 -1.048 -3.719
H 1.500 0.300 -1.562

Bond lengths, start to saddle to product (Å; atoms in order): C4–P5 1.92, 2.48, 4.05; N6–H18 1.01, 1.65, 1.81; O3–H18 2.23, 1.02, 0.98